Isomers by computed energy, kcal/mol (gas phase, electronic energies; best shapes found; ±0.4 kcal/mol)

C=C(N)/C=[NH+]/[O-]  0.0
C=C(N)C1NO1  8.9
C[C@@]1(N)[C@H]2ON21  28.3